Calculated reaction energies (gas phase, no zero-point energy; reactants and products apart; closed-shell steps only; machine-learned potential)

Start: CP(C)NC(CCO)C(=O)O

| product | reaction energy (kcal/mol) | kind |
|---|---|---|
| C=CC(NP(C)C)C(=O)O.O | 14.1 ± 0.8 | loss of water |
| CP(C)N.O=C(O)/C=C/CO | 15.4 ± 0.8 |  |
| CP(C)/N=C/CCO.O.[C-]#[O+] | 33.1 ± 0.8 |  |
| CP(C)NCCCO.O=C=O | -4.0 ± 0.8 | loss of carbon dioxide |
| CP(C)N1C(=O)C1CCO.O | 43.7 ± 0.8 | loss of water |
| CP(C)NC(=C=O)CCO.O | 41.6 ± 0.8 | loss of water |
| C.C/P=N/C(CCO)C(=O)O | 24.1 ± 0.8 | loss of methane |
| C.C/P=N\C(CCO)C(=O)O | 25.0 ± 0.8 | loss of methane |
| C=O.CC(NP(C)C)C(=O)O | 18.3 ± 0.8 | loss of formaldehyde |


Start: CC(=O)O.O=C1C=CC(=O)C(C(F)F)=C1

| product | reaction energy (kcal/mol) | kind |
|---|---|---|
| CC(=O)OC1(C(F)F)CC(=O)C=CC1=O | -7.8 ± 1.1 | addition |
| CC(=O)O[C@@H]1C(=O)C=CC(=O)[C@H]1C(F)F | -8.7 ± 1.1 | addition |


Start: C=C(F)C(=C)C(O)COC

| product | reaction energy (kcal/mol) | kind |
|---|---|---|
| COCC(O)C1=C(F)CC1 | 8.1 ± 0.7 | ring closure (ring of 4) |
| C#CC(=C)C(O)COC.F | 25.5 ± 0.7 | loss of hydrogen fluoride |
| C=C(F)C(=C)C=O.COC | 14.4 ± 0.7 |  |


Start: C=CC(NSC)C(C)=O

| product | reaction energy (kcal/mol) | kind |
|---|---|---|
| C=CC(N)C(C)=O.C=S | 16.9 ± 0.6 |  |
| CSNC1(C(C)=O)CC1 | 1.9 ± 0.6 |  |
| C=CC(=N)C(C)=O.CS | 5.9 ± 0.6 | loss of methanethiol |
| CSN1CCC1C(C)=O | 4.2 ± 0.6 |  |
| C=CC(NSC)C(=C)O | 11.7 ± 0.6 | [1,3] hydrogen shift |
| C#C.CSN/C=C(\C)O | 50.8 ± 0.6 | loss of acetylene |
| C=C[C@@H]1NSC[C@@]1(C)O | -3.8 ± 0.6 |  |


Start: ClC1=C=C(Br)OC=C1

| product | reaction energy (kcal/mol) | kind |
|---|---|---|
| O=C/C=C(/Cl)C#CBr | -10.9 ± 0.6 | ring opening |
| ClC1=CC(Br)OC#C1 | 36.6 ± 0.6 | [1,5] shift of a group |
| Cl[C@@]12C3=C(Br)O[C@@H]1[C@H]32 | 55.0 ± 0.6 |  |


Start: CSC1=CC(=O)C=CC1=O.Oc1ccccc1

| product | reaction energy (kcal/mol) | kind |
|---|---|---|
| CSC1=CC(=O)C[C@@H]([C@@H]2C=CC=CC2=O)C1=O | 0.0 ± 1.2 | addition |
| CS[C@@]1([C@H]2C=CC=CC2=O)CC(=O)C=CC1=O | 1.3 ± 1.2 | addition |


Start: BO.O=C1C=CC(=O)C(O)=C1

| product | reaction energy (kcal/mol) | kind |
|---|---|---|
| O=C1CC(BO)C(=O)C=C1O | -33.4 ± 0.8 | addition |
| BOC1(O)C=CC(=O)C(O)=C1 | 0.7 ± 0.8 | addition |
| BOC1(O)C=CC(=O)C=C1O | 1.6 ± 0.8 | addition |
| O=C1C=CC(OBO)=CC1O | -39.5 ± 0.8 | addition |
| O=C1CC=C(OBO)C=C1O | -48.2 ± 0.8 | addition |
| O=C1C=C(O)C(OBO)=CC1 | -48.0 ± 0.8 | addition |


Start: Cl.O=C1C=CC(=O)C=C1

| product | reaction energy (kcal/mol) | kind |
|---|---|---|
| O=C1C=CC(O)(Cl)C=C1 | -3.0 ± 0.6 | addition |
| O=C1C=CC(=O)C(Cl)C1 | -10.9 ± 0.6 | addition |
| O=C1C=C[C@@]2(O)[C@H](Cl)[C@@H]12 | 13.8 ± 0.6 |  |


Start: C/C=C/C1=CCC(=N)O1

| product | reaction energy (kcal/mol) | kind |
|---|---|---|
| C/C=C/C(O)=C/CC#N | 3.9 ± 0.6 |  |
| C/C=C/C(=O)/C=C\C=N | 13.3 ± 0.6 |  |
| C=C/C=C1\CCC(=N)O1 | 1.6 ± 0.6 | [1,5] hydrogen shift |
| CC/C=C1\C=CC(=N)O1 | -2.6 ± 0.6 | [1,5] hydrogen shift |


Start: O=C1C=CC(=O)C(F)=C1.O=COO

| product | reaction energy (kcal/mol) | kind |
|---|---|---|
| O=C1C(F)=CC(=O)[C@@H]2O[C@H]12.O=CO | -42.3 ± 0.9 |  |
| O=CO[C@@H]1C(=O)C=CC(=O)[C@@]1(O)F | -75.2 ± 0.9 |  |


Start: CSC(NS(C)=O)C(=O)O

| product | reaction energy (kcal/mol) | kind |
|---|---|---|
| CSC(N[S+](C)O)C(=O)[O-] | 18.4 ± 0.7 | [1,6] hydrogen shift |
| CSC1N=S(C)OC1(O)O | 29.1 ± 0.7 |  |
| [CH2-][S+]1NC(SC)C(O)(O)O1 | 36.1 ± 0.7 |  |


Start: CC(C)C(N)C(=O)O

| product | reaction energy (kcal/mol) | kind |
|---|---|---|
| C=CC.NC=C(O)O | 48.1 ± 0.6 | loss of propene |
| CC(C)C(=[NH2+])C(=O)[O-].[H][H] | 43.1 ± 0.6 | loss of hydrogen |
| CC(C)C1NC1(O)O | 34.4 ± 0.6 |  |
| CC(C)C=N.O.[C-]#[O+] | 33.4 ± 0.6 |  |
| CC(C)=CC(=O)O.N | 11.6 ± 0.6 | loss of ammonia |
| CC(C)CN.O=C=O | -2.8 ± 0.6 | loss of carbon dioxide |
| CC(C)C(N)=C=O.O | 42.1 ± 0.6 | loss of water |
| C[C@@H]1CC(=O)[C@H]1N.O | 35.0 ± 0.6 | loss of water |
| C[C@@H]1CC(O)(O)[C@@H]1N | 25.6 ± 0.6 |  |